Calculated reactions, lowest barriers found (gas phase, no zero-point energy; products apart; from a machine-learned potential, ±3 kJ/mol)

From CC1=C(SC(N)Cl)CCO1

| product | barrier (kJ/mol) | reaction energy (kJ/mol) | kind |
|---|---|---|---|
| CC1=C(SC=N)CCO1.Cl | 71 | +48 | loss of hydrogen chloride |
| CC1OCCC1=S.N=CCl | 193 | +87 |  |
| C/C=C(/SC(N)Cl)C(C)=O | 274 | +7 |  |